Calculated barriers (gas phase, electronic energies; relative to separate molecules; closed-shell steps only)

reactant: C[C@@](N)(CCN)[C@@H:1]([NH2:2])[SH:3]
product: CC(N)(CCN)[CH:1]=[NH:2].[SH2:3]
bonds: broken C1-S3, N2-H4; formed S3-H4
barrier: 39 ± 1 kcal/mol

reactant: NCC[C@@:2]([C@@H](N)S)([CH3:1])[NH2:3]
product: NCC[C:2](C(N)S)=[NH:3].[CH4:1]
bonds: broken C1-C2, N3-H4; formed C1-H4
barrier: 88 ± 2 kcal/mol

reactant: C[C@@:1](N)([CH2:2]CN)[C@@H:3](N)S
product: C/[C:1](N)=[CH:2]\CN.N[CH2:3]S
bonds: broken C1-C3, C2-H4; formed C3-H4
barrier: 92 ± 1 kcal/mol

reactant: C[C@:1](CCN)([NH2:2])[C@@H:3](N)S
product: C[C:1](CCN)=[NH:2].N[CH2:3]S
bonds: broken C1-C3, N2-H4; formed C3-H4
barrier: 95 ± 1 kcal/mol

reactant: C[C@@:1](N)(CCN)[C@H:2](S)[NH2:3]
product: C[CH:1](N)CCN.S[CH:2]=[NH:3]
bonds: broken C1-C2, N3-H4; formed C1-H4
barrier: 100 ± 1 kcal/mol

reactant: C[C@@:1]([C@@H](N)S)([NH2:2])[CH2:3]CN
product: C[C:1](C(N)S)=[NH:2].NC[CH3:3]
bonds: broken C1-C3, N2-H4; formed C3-H4
barrier: 102 ± 1 kcal/mol

---

reactant: OCC([CH:3](CO)[CH2:2][CH3:1])=[NH:4]
product: OC/C(=[CH:3]/CO)[NH2:4].[CH2:1]=[CH2:2]
bonds: broken C1-H5, C2-C3; formed N4-H5
barrier: 62 ± 1 kcal/mol

reactant: CC[CH:1](C[OH:2])C(CO)=[NH:3]
product: CC/[C:1](C[OH:2])=C(\CO)[NH2:3]
bonds: broken C1-H4, O2-H5; formed O2-H4, N3-H5
barrier: 63 ± 1 kcal/mol

reactant: CC[CH:1](CO)C(CO)=[NH:2]
product: CC/[C:1](CO)=C(/CO)[NH2:2]
bonds: broken C1-H3; formed N2-H3
barrier: 71 ± 1 kcal/mol

reactant: CCC(CO)[C:1](C[OH:3])=[NH:2]
product: CC[C@@H](CO)[C@:1]1([NH2:2])C[O:3]1
bonds: broken O3-H4; formed C1-O3, N2-H4
barrier: 74 ± 1 kcal/mol

reactant: CC[CH:1](C(=N)CO)[CH2:2][OH:3]
product: CC[CH2:1]C(=N)CO.[CH2:2]=[O:3]
bonds: broken C1-C2, O3-H4; formed C1-H4
barrier: 95 ± 1 kcal/mol

reactant: CC[CH:1](CO)[C:2](CO)=[NH:3]
product: CC[CH2:1]CO.OC[C:2]#[N:3]
bonds: broken C1-C2, N3-H4; formed C1-H4
barrier: 107 ± 1 kcal/mol

---

reactant: C=C[NH:1][C:2](C)(C(=C)CC)[CH2:3]C
product: C=C/[N:1]=[C:2](\C)C(=C)CC.C[CH3:3]
bonds: broken N1-H4, C2-C3; formed C3-H4
barrier: 102 ± 1 kcal/mol

---

reactant: C1=C[CH2:3]C2(CCC2)[N:2]1[OH:1]
product: C1=[N:2]C2(CCC2)[CH:3]=C1.[OH2:1]
bonds: broken O1-N2, C3-H4; formed O1-H4
barrier: 43 ± 2 kcal/mol

reactant: C1=[CH:3]CC2(CCC2)[N:2]1[OH:1]
product: C1=[N:2]C2(CCC2)C[CH:3]1[OH:1]
bonds: broken O1-N2; formed O1-C3
barrier: 44 ± 1 kcal/mol

reactant: C1=CN([OH:1])[C:2]2(C1)CC[CH2:3]2
product: C1=C[N+]([O-:1])=[C:2](CC[CH3:3])C1
bonds: broken O1-H4, C2-C3; formed C3-H4
barrier: 45 ± 1 kcal/mol

reactant: ON1C=C[CH2:1][C:2]12CCC2
product: O[N+]([CH-]C=[CH2:1])=[C:2]1CCC1
bonds: broken C1-C2
barrier: 55 ± 1 kcal/mol

reactant: C1=[CH:2]CC2(CCC2)N1[OH:1]
product: C1=[N+]([O-:1])C2(CCC2)C[CH2:2]1
bonds: broken O1-H3; formed C2-H3
barrier: 67 ± 1 kcal/mol

reactant: C1=C[N:2]([OH:1])[C:3]2(C1)CCC2
product: C(=C/[N:2]=[O:1])/C[CH:3]1CCC1
bonds: broken O1-H4, N2-C3; formed C3-H4
barrier: 101 ± 1 kcal/mol

---

reactant: C1=[CH:2]O/C1=C\[CH3:1].COC(F)[OH:3]
product: C1=C(C=[CH2:1])O[CH2:2]1.COC(F)[OH:3]
bonds: broken C1-H4, O3-H5; formed C2-H5, H4-O3
barrier: 56 ± 1 kcal/mol

reactant: C/[CH:1]=[C:2]1/C=CO1.COC(F)[OH:3]
product: CO[C@H](F)[O:3][C@H:1](C)[C@@H:2]1C=CO1
bonds: broken O3-H4; formed C1-O3, C2-H4
barrier: 59 ± 1 kcal/mol

reactant: C/[CH:1]=C1/C=[CH:2]O1.OC(F)[O:4][CH3:3]
product: C[CH:1](C1=C[C@@H:2]([O:4][C@@H](O)F)O1)[CH3:3]
bonds: broken C3-O4; formed C1-C3, C2-O4
barrier: 95 ± 1 kcal/mol

---

reactant: C=C[N:1](/C=C\[NH2:2])[O:3]CF
product: C=C/[N:1]=C/C=[NH:2].FC[OH:3]
bonds: broken N1-O3, N2-H4; formed O3-H4
barrier: 14 ± 1 kcal/mol

reactant: C=C[N:1](/C=C\[NH2:2])[O:3]CF
product: C=C/[N:1]=C\C=[NH:2].FC[OH:3]
bonds: broken N1-O3, N2-H4; formed O3-H4
barrier: 19 ± 1 kcal/mol

reactant: N/C=C\[N:2](C=[CH2:1])[O:3][CH2:4]F
product: F[CH:4]=[O:3].N/C=C\[N:2]=C/[CH3:1]
bonds: broken N2-O3, C4-H5; formed C1-H5
barrier: 22 ± 1 kcal/mol

---

reactant: C[O:1][C:2](C)(S)[SH:3]
product: C[C:2](S)=[S:3].C[OH:1]
bonds: broken O1-C2, S3-H4; formed O1-H4
barrier: 38 ± 1 kcal/mol

reactant: CO[C:1](C)([SH:2])[SH:3]
product: CO[C:1](C)=[S:3].[SH2:2]
bonds: broken C1-S2, S3-H4; formed S2-H4
barrier: 39 ± 1 kcal/mol

reactant: C[O:1][C:2](S)(S)[CH3:3]
product: C[OH:1].S[C:2](S)=[CH2:3]
bonds: broken O1-C2, C3-H4; formed O1-H4
barrier: 72 ± 1 kcal/mol

reactant: C[C:3](S)([O:2][CH3:1])[SH:4]
product: C[C:3](S)=[O:2].[CH3:1][SH:4]
bonds: broken C1-O2, C3-S4; formed C1-S4
barrier: 76 ± 1 kcal/mol

reactant: COC(C)([SH:1])[SH:2]
product: COC1(C)[S:1][S:2]1.[H:3][H:4]
bonds: broken S1-H3, S2-H4; formed S1-S2, H3-H4
barrier: 82 ± 2 kcal/mol

reactant: CO[C:1](S)([CH3:2])[SH:3]
product: CO[C:1](S)=[S:3].[CH4:2]
bonds: broken C1-C2, S3-H4; formed C2-H4
barrier: 102 ± 1 kcal/mol

---

reactant: NS[C@:3]1(C#[N:4])C[C@H:2]1[CH3:1]
product: NS[C:3](=C=[NH:4])C[CH:2]=[CH2:1]
bonds: broken C1-H5, C2-C3; formed N4-H5
barrier: 52 ± 1 kcal/mol

reactant: C[C@@H:1]1C[C@@:2]1(C#N)[S:3][NH2:4]
product: C[CH:1](C[C:2](C#N)=[S:3])[NH2:4]
bonds: broken C1-C2, S3-N4; formed C1-N4
barrier: 56 ± 1 kcal/mol

reactant: N#C[C@@:3]1(SN)C[C@H:2]1[CH3:1]
product: N#C[CH:3](C[CH:2]=[CH2:1])SN
bonds: broken C1-H4, C2-C3; formed C3-H4
barrier: 81 ± 1 kcal/mol